Easiest reactions found, calculated (gas phase, no zero-point energy; reactants and products apart)

Reactions of C=CC(=C)OC.CC(=O)OCC=O

| product | barrier (kcal/mol) | reaction energy (kcal/mol) | kind |
|---|---|---|---|
| C=C=C(CC(C)(O)OCC=O)OC | 53.1 ± 0.5 | 18.9 ± 0.6 | addition |

* * *

Reactions of COC(C)(N(C)N)N(C)P

| product | barrier (kcal/mol) | reaction energy (kcal/mol) | kind |
|---|---|---|---|
| C/C(N(C)[NH-])=[N+](/C)P.CO | 42.0 ± 0.7 | 31.0 ± 0.7 | loss of methanol |
| CC(=O)N(C)N.CN(C)P | 75.2 ± 0.7 | -9.9 ± 0.7 |  |
| CN=P.CO[C-](C)[NH+](C)N | 85.5 ± 0.7 | 82.5 ± 0.7 |  |
| C.COC(C)(N=N)N(C)P | 123.3 ± 0.7 | 11.8 ± 0.7 | loss of methane |

* * *

Reactions of BrC12CON1S2

| product | barrier (kcal/mol) | reaction energy (kcal/mol) | kind |
|---|---|---|---|
| BrC12COS1=N2 | 18.4 ± 2.0 | -8.1 ± 0.5 | [1,2] shift of a group |
| [O-]CC1(Br)N=[S+]1 | 21.9 ± 2.0 | 17.6 ± 2.1 | ring opening |
| S=C1CON1Br | 28.0 ± 2.0 | 0.0 ± 0.4 |  |
| BrSC1=NOC1 | 34.1 ± 2.0 | -18.3 ± 0.4 |  |
| [S-][N+]1=C(Br)CO1 | 38.2 ± 2.1 | -0.8 ± 0.4 | ring opening |